Calculated reactions and barriers (electronic energies, gas phase; products apart; closed-shell steps only; machine-learned potential, ±0.6 kcal/mol)

reactant: C[C:1]#[C:2]CC[SiH:3](C)CO
product: C/[CH:1]=[C:2]1/CC[Si:3]1(C)CO
bonds: broken Si3-H4; formed C1-H4, C2-Si3
reaction energy: -13.6 kcal/mol
barrier: 55.6 kcal/mol

reactant: C[C:1]#[C:2]CC[SiH:3](C)CO
product: C[C:1]1=[CH:2]CC[Si:3]1(C)CO
bonds: broken Si3-H4; formed C1-Si3, C2-H4
reaction energy: -33.3 kcal/mol
barrier: 61.1 kcal/mol

reactant: CC#CCC[SiH:1](C)[CH2:2][OH:3]
product: CC#CCC[Si:1](C)([CH3:2])[OH:3]
bonds: broken Si1-H4, C2-O3; formed Si1-O3, C2-H4
reaction energy: -50.1 kcal/mol
barrier: 64.3 kcal/mol

reactant: CC#CCC[SiH:1](C)[CH2:2][OH:3]
product: CC#CCC[Si:1](C)=[CH2:2].[OH2:3]
bonds: broken Si1-H4, C2-O3; formed O3-H4
reaction energy: 26.7 kcal/mol
barrier: 75.8 kcal/mol

* * *

reactant: BC#C[C:1](COC[PH2:3])=[O:2]
product: BC#C[C:1]1([OH:2])COC[PH:3]1
bonds: broken P3-H4; formed C1-P3, O2-H4
reaction energy: -11.6 kcal/mol
barrier: 45.3 kcal/mol

reactant: BC#CC(=O)C[O:1][CH2:2][PH2:3]
product: BC#CC(=O)C[OH:1].[CH2:2]=[PH:3]
bonds: broken O1-C2, P3-H4; formed O1-H4
reaction energy: 9.7 kcal/mol
barrier: 53.3 kcal/mol

reactant: BC#CC(=O)C[O:1][CH2:2][PH2:3]
product: BC#CC(=O)C[O:1][PH2:3]=[CH2:2]
bonds: broken O1-C2; formed O1-P3
reaction energy: 5.0 kcal/mol
barrier: 64.3 kcal/mol

* * *

reactant: C1C[NH:2]C(=[O:1])CS1
product: C1C[N:2]=C([OH:1])CS1
bonds: broken N2-H3; formed O1-H3
reaction energy: 9.9 kcal/mol
barrier: 42.6 kcal/mol

reactant: C1S[CH2:2][CH2:3][NH:4]C1=[O:1]
product: C(S[CH:2]=[CH2:3])C([OH:1])=[NH:4]
bonds: broken C2-H5, C3-N4; formed O1-H5
reaction energy: 23.8 kcal/mol
barrier: 75.8 kcal/mol

reactant: O=C1C[S:1][CH2:2][CH2:3]N1
product: O=C1C[S:1][CH:3]([CH3:2])N1
bonds: broken S1-C2, C3-H4; formed S1-C3, C2-H4
reaction energy: -2.4 kcal/mol
barrier: 85.3 kcal/mol

reactant: O=C1CS[CH2:1]C[NH:2]1
product: O=C1CS[CH-:1]C[NH2+:2]1
bonds: broken C1-H3; formed N2-H3
reaction energy: 85.2 kcal/mol
barrier: 86.6 kcal/mol

reactant: O=[C:1]1CSC[CH2:2][NH:3]1
product: O=[CH:1]CSC[CH:2]=[NH:3]
bonds: broken C1-N3, C2-H4; formed C1-H4
reaction energy: 30.6 kcal/mol
barrier: 87.6 kcal/mol

reactant: O=C1CS[CH2:1][CH2:2][NH:3]1
product: O=C(CS[CH3:1])[N:3]=[CH2:2]
bonds: broken C1-C2, N3-H4; formed C1-H4
reaction energy: 25.6 kcal/mol
barrier: 111.2 kcal/mol